Isomers by computed energy, kcal/mol (gas phase, no zero-point energy; best shapes found; ±0.4 kcal/mol)

CC(C)=C(O)/C=C/CO < C=C(C)/C(O)=C\CCO < CC1(C)C(=O)C1CCO
0.0, 3.3, 13.1